Computed reactions, easiest found (electronic energies, gas phase; reactants and products apart; from a machine-learned potential)

**F.[SiH3]Cl**

| product | reaction energy (eV) | barrier (eV) | kind |
|---|---|---|---|
| Cl.F[SiH3] | -0.36 ± 0.01 | 1.22 ± 0.01 |  |
| F[SiH2]Cl.[H][H] | -1.28 ± 0.01 | 1.32 ± 0.01 |  |

**F.[SiH3][SiH2]Cl**

| product | reaction energy (eV) | barrier (eV) | kind |
|---|---|---|---|
| Cl.F[SiH2][SiH3] | -0.29 ± 0.01 | 1.17 ± 0.01 |  |
| F[SiH]([SiH3])Cl.[H][H] | -1.22 ± 0.01 | 1.31 ± 0.01 |  |
| F[SiH2][SiH2]Cl.[H][H] | -1.03 ± 0.01 | 1.47 ± 0.01 |  |
| F[SiH3].[SiH3]Cl | -1.32 ± 0.01 | 1.72 ± 0.01 |  |

**F.O=C(O)C[SiH2]Cl**

| product | reaction energy (eV) | barrier (eV) | kind |
|---|---|---|---|
| Cl.O=C(O)C[SiH2]F | -0.37 ± 0.02 | 1.22 ± 0.02 |  |
| O=C(O)C[SiH](F)Cl.[H][H] | -1.32 ± 0.02 | 1.30 ± 0.02 |  |
| CC(=O)O.F[SiH2]Cl | -1.45 ± 0.02 | 1.72 ± 0.02 |  |

**Cl[SiH2]c1ccccc1.F**

| product | reaction energy (eV) | barrier (eV) | kind |
|---|---|---|---|
| Cl.F[SiH2]c1ccccc1 | -0.35 ± 0.03 | 1.15 ± 0.03 |  |
| F[SiH2]Cl.c1ccccc1 | -1.42 ± 0.03 | 1.34 ± 0.03 |  |
| F[SiH](Cl)c1ccccc1.[H][H] | -1.33 ± 0.03 | 1.39 ± 0.03 |  |
| F[C@@H]1C=CC=C[C@H]1[SiH2]Cl | 0.85 ± 0.03 | 2.60 ± 0.03 | addition |
| FC1CC=CC=C1[SiH2]Cl | 0.86 ± 0.03 | 2.70 ± 0.03 | addition |
| FC1C=CC([SiH2]Cl)=CC1 | 0.87 ± 0.03 | 2.70 ± 0.03 | addition |
| FC1C=CC=C([SiH2]Cl)C1 | 0.85 ± 0.03 | 2.72 ± 0.03 | addition |

**F.S[SiH2]Cl**

| product | reaction energy (eV) | barrier (eV) | kind |
|---|---|---|---|
| Cl.F[SiH2]S | -0.42 ± 0.01 | 1.11 ± 0.01 |  |
| F[SiH2]Cl.S | -0.82 ± 0.01 | 1.17 ± 0.01 |  |
| F[SiH](S)Cl.[H][H] | -1.30 ± 0.01 | 1.43 ± 0.01 |  |

**CN(C)[SiH2]Cl.S**

| product | reaction energy (eV) | barrier (eV) | kind |
|---|---|---|---|
| CN(C)[SiH2]S.Cl | 0.48 ± 0.02 | 1.52 ± 0.02 |  |
| CN(C)[SiH](S)Cl.[H][H] | -0.50 ± 0.02 | 1.89 ± 0.02 |  |
| CN[SiH2]Cl.CS | -0.12 ± 0.02 | 3.07 ± 0.02 |  |

**FC[SiH2]Cl.S**

| product | reaction energy (eV) | barrier (eV) | kind |
|---|---|---|---|
| Cl.FC[SiH2]S | 0.40 ± 0.02 | 1.42 ± 0.02 |  |
| FC[SiH](S)Cl.[H][H] | -0.48 ± 0.02 | 1.97 ± 0.02 |  |

**C[SiH2]Cl.S**

| product | reaction energy (eV) | barrier (eV) | kind |
|---|---|---|---|
| C[SiH2]S.Cl | 0.43 ± 0.01 | 1.57 ± 0.01 |  |
| C[SiH](S)Cl.[H][H] | -0.49 ± 0.01 | 1.89 ± 0.01 |  |
| C.S[SiH2]Cl | -0.62 ± 0.01 | 2.21 ± 0.01 |  |

**Cl[SiH2]Oc1ccccc1.S**

| product | reaction energy (eV) | barrier (eV) | kind |
|---|---|---|---|
| S[SiH](Cl)Oc1ccccc1.[H][H] | -0.46 ± 0.03 | 2.09 ± 0.03 |  |
| SC1CC=CC=C1O[SiH2]Cl | 0.61 ± 0.03 | 2.50 ± 0.03 | addition |
| S[C@@H]1C=CC=C[C@H]1O[SiH2]Cl | 0.68 ± 0.03 | 2.94 ± 0.09 | addition |

**N#C[SiH2]Cl.S**

| product | reaction energy (eV) | barrier (eV) | kind |
|---|---|---|---|
| Cl.N#C[SiH2]S | 0.35 ± 0.02 | 1.60 ± 0.02 |  |
| N=C(S)[SiH2]Cl | 0.00 ± 0.02 | 2.03 ± 0.02 | addition |
| N#C[SiH](S)Cl.[H][H] | -0.44 ± 0.02 | 2.03 ± 0.02 |  |
| C#N.S[SiH2]Cl | -0.30 ± 0.02 | 2.15 ± 0.02 |  |

**Cl[SiH2]c1ccco1.S**

| product | reaction energy (eV) | barrier (eV) | kind |
|---|---|---|---|
| SC1([SiH2]Cl)C=CCO1 | 0.07 ± 0.02 | 1.59 ± 0.03 | addition |
| S[C@@H]1C=C[C@@H]([SiH2]Cl)O1 | 0.11 ± 0.02 | 1.78 ± 0.02 | addition |
| SC1([SiH2]Cl)CC=CO1 | -0.01 ± 0.02 | 1.90 ± 0.02 | addition |
| S[SiH](Cl)c1ccco1.[H][H] | -0.50 ± 0.02 | 1.93 ± 0.02 |  |
| S[C@@H]1C=CO[C@H]1[SiH2]Cl | 0.15 ± 0.02 | 1.96 ± 0.03 | addition |
| SC1C=C([SiH2]Cl)OC1 | -0.06 ± 0.02 | 2.08 ± 0.03 | addition |
| SC1CC=C([SiH2]Cl)O1 | -0.11 ± 0.02 | 2.23 ± 0.02 | addition |

**C#C[SiH2]Cl.S**

| product | reaction energy (eV) | barrier (eV) | kind |
|---|---|---|---|
| C#C[SiH2]S.Cl | 0.39 ± 0.02 | 1.63 ± 0.02 |  |
| C=C(S)[SiH2]Cl | -1.27 ± 0.02 | 2.06 ± 0.02 | addition |
| S/C=C/[SiH2]Cl | -1.30 ± 0.02 | 2.30 ± 0.02 | addition |